Isomers, calculated energies in kJ/mol (electronic energies, gas phase; best shapes found; from a machine-learned potential, ±3 kJ/mol)

C=C(BC)[SiH](C)C#CCC  0
C=C(BC)[Si]1(C)C=C1CC  41
C=C(BC)[SiH](C)C=C1CC1  65
CB[C@@]1(C)C(=C=CC)[Si@H]1C  88

---

N#C/C=C/CN=C=O  0
N#CC1C=CC(=N)O1  29
C=CC(C#N)OC#N  145
C=CC=C=NN=C=O  225